Ring closure (ring of 5): 6 computed examples (electronic energies, gas phase)

(barrier, reaction energy; kJ/mol)
- N=C([O-])Cc1ccc(N)cc1 → NC1=CC2NC(=O)CC2=C[CH-]1: 127 ± 3, 116 ± 3
- C=CN(C)C#CN → C[N+]1=CCC(N)=[C-]1: 128 ± 2, 14 ± 2
- C=CC(=C=C=O)C(C)N → CC1[NH2+]CC=C1C#C[O-]: 143 ± 3, 82 ± 3
- C=CC(=O)C1=C(C)CCN1 → CC1=C2C([O-])=CC[NH+]2CC1: 154 ± 3, 110 ± 3
- C#CN1CC=C/C1=C\C → CC1C=[C-][N+]2=C1C=CC2: 163 ± 3, 46 ± 3
- C=CPC(=C)C(C)=S → CC(=S)C1=[PH]=CCC1: 221 ± 9, 74 ± 2